Easiest reactions found, calculated (electronic energies, gas phase; reactants and products apart; closed-shell steps only; from a machine-learned potential)

Reactions of COc1ccc(C=N)cc1.CS
* COc1ccc(C(N)SC)cc1, Ea = 1.17 ± 0.04 eV, reaction energy -0.66 ± 0.04 eV
* COC1=C[C@@H](SC)[C@H](C=N)C=C1, Ea = 2.56 ± 0.04 eV, reaction energy 0.57 ± 0.04 eV


Reactions of CC1=C(O)ON1C.F/C(Cl)=N/CBr
* C=C1N(C)O[C@@]1(O)[C@@](F)(Cl)NCBr, Ea = 1.75 ± 0.04 eV, reaction energy -1.26 ± 0.04 eV


Reactions of C=C(S)C(C)O
* CC(=S)C(C)O, Ea = 2.45 ± 0.02 eV, reaction energy -0.24 ± 0.02 eV
* C[C@@H]1O[C@]1(C)S, Ea = 2.82 ± 0.02 eV, reaction energy 0.43 ± 0.02 eV
* C=CC(=C)S.O, Ea = 3.24 ± 0.02 eV, reaction energy 0.57 ± 0.02 eV
* C[C@@]1(S)C[C@H]1O, Ea = 3.28 ± 0.09 eV, reaction energy 0.45 ± 0.02 eV
* C[C@@H]1C[C@]1(O)S, Ea = 3.56 ± 0.09 eV, reaction energy 0.36 ± 0.02 eV
* C=CS.CC=O, Ea = 3.83 ± 0.02 eV, reaction energy 0.74 ± 0.02 eV
* C=C=CC.OS, Ea = 4.18 ± 0.02 eV, reaction energy 2.15 ± 0.02 eV


Reactions of O=C(S)/N=C1/OC1(F)S
* O=C1N=C(S)OC1(F)S, Ea = 0.25 ± 0.03 eV, reaction energy -1.48 ± 0.03 eV
* O=C=NC(=O)C(F)(S)S, Ea = 0.61 ± 0.03 eV, reaction energy -1.53 ± 0.03 eV
* OC(=S)/N=C1/OC1(F)S, Ea = 1.52 ± 0.03 eV, reaction energy 0.23 ± 0.03 eV